Calculated reactions (gas phase, no zero-point energy; relative to separate molecules; closed-shell steps only; ±0.7 kcal/mol)

NC(=S)C([SiH3])([NH2:1])[SH:2]>>NC(=S)C([SiH3])([NH3+:1])[S-:2]
broken S2-H3; formed N1-H3
barrier 26 kcal/mol

NC([SiH3])(C(=S)[NH2:1])[SH:2]>>NC([SiH3])(C(=S)[NH3+:1])[S-:2]
broken S2-H3; formed N1-H3
barrier 35 kcal/mol

NC(=S)[C:1]([SiH3])([NH2:2])[SH:3]>>NC(=S)[C:1]([SiH3])=[NH:2].[SH2:3]
broken C1-S3, N2-H4; formed S3-H4
barrier 40 kcal/mol

NC([SiH3])(S)C([NH2:1])=[S:2]>>NC([SiH3])(S)C(=[NH:1])[SH:2]
broken N1-H3; formed S2-H3
barrier 41 kcal/mol

N[C:1](C([SiH3])(S)[NH2:3])=[S:2]>>N[C@:1]1([SH:2])[C@]([SiH3])(S)[NH:3]1
broken N3-H4; formed C1-N3, S2-H4
barrier 59 kcal/mol

CCSCC[SH:3].FCC[C:2](S)=[O:1]>>CCSCC[S:3][C:2](S)(CCF)[OH:1]
broken S3-H4; formed O1-H4, C2-S3
barrier 38 kcal/mol

C[C:1]1(Cl)C(=[C:4]=O)CC(=[NH:3])[O:2]1>>C/[C:1](Cl)=C1/CC(=[O:2])[NH:3][C:4]1=O
broken C1-O2; formed N3-C4
barrier 58 kcal/mol

CC1(Cl)C(=C=O)C[C:2](=[NH:3])[O:1]1>>CC(Cl)(C(=C=O)C[C:2]#[N:3])[OH:1]
broken O1-C2, N3-H4; formed O1-H4
barrier 65 kcal/mol

CC1(Cl)OC(=[NH:1])[CH2:2]C1=C=O>>CC1(Cl)OC([NH2:1])=[CH:2]C1=C=O
broken C2-H3; formed N1-H3
barrier 74 kcal/mol

N=C1C[C:3](=C=[O:4])[C:2](Cl)([CH3:1])O1>>N=C(C[C:3]#C[OH:4])O[C:2](Cl)=[CH2:1]
broken C1-H5, C2-C3; formed O4-H5
barrier 76 kcal/mol

N=C1CC(=[C:3]=O)[C:2](Cl)([CH3:1])O1>>N=C1CC([C:3](=O)[CH3:1])=[C:2](Cl)O1
broken C1-C2; formed C1-C3
barrier 87 kcal/mol